Isomers by computed energy, kcal/mol (electronic energies, gas phase; best shapes found; ±0.3 kcal/mol)

C=C(O)C(=C)C(C)O < C[C@H](O)[C@@]1(C)CC1=O < C=C1O[C@@]1(C)[C@H](C)O
0.0, 14.0, 17.6